Calculated reactions, lowest barriers found (electronic energies, gas phase; reactants and products apart; closed-shell steps only)

**C=C1CNN1O.CC1OC=NO1**
→ C[C@H]1O[N-][C@H](CC2=[N+](O)NC2)O1: activation energy 145 ± 9 kJ/mol; ΔE = 143 ± 9 kJ/mol  (addition)
**C/N=C(/CON=C=CF)NC**
→ C/N=C(/C=O)NC.N#CCF: activation energy 60 ± 3 kJ/mol; ΔE = -247 ± 3 kJ/mol
→ C/N=C(/CO)N(C)C(F)C#N: activation energy 91 ± 3 kJ/mol; ΔE = -281 ± 3 kJ/mol
**CCC(/N=C(/P)Cl)OC**
→ CCC(N=C=P)OC.Cl: activation energy 124 ± 3 kJ/mol; ΔE = 67 ± 3 kJ/mol  (loss of hydrogen chloride)
→ C=O.CC/C=N/C(P)Cl: activation energy 203 ± 3 kJ/mol; ΔE = 83 ± 3 kJ/mol  (loss of formaldehyde)
→ CC/C=N/C(=P)Cl.CO: activation energy 243 ± 3 kJ/mol; ΔE = 83 ± 3 kJ/mol  (loss of methanol)
→ C=C.CO/C=N/C(P)Cl: activation energy 252 ± 3 kJ/mol; ΔE = 97 ± 3 kJ/mol  (loss of ethylene)
→ C/C=C/N=C(/P)Cl.CO: activation energy 309 ± 3 kJ/mol; ΔE = 72 ± 3 kJ/mol  (loss of methanol)
**C[BH2-][S+](C)C#N**
→ C#N.CBSC: activation energy 179 ± 2 kJ/mol; ΔE = -92 ± 2 kJ/mol  (loss of hydrogen cyanide)
→ C[S+](C)[BH2-]C#N: activation energy 225 ± 2 kJ/mol; ΔE = -128 ± 2 kJ/mol
→ C.CBSC#N: activation energy 260 ± 2 kJ/mol; ΔE = -107 ± 2 kJ/mol  (loss of methane)
→ C[BH2-][S+]1N=C1C: activation energy 289 ± 9 kJ/mol; ΔE = 88 ± 2 kJ/mol
**C=C1NPC/C1=C(/C)N**
→ C=C(N)C1=C(C)NPC1: activation energy 145 ± 3 kJ/mol; ΔE = 0 ± 3 kJ/mol  ([1,5] hydrogen shift)
→ CC1=NPC/C1=C(/C)N: activation energy 248 ± 3 kJ/mol; ΔE = -21 ± 3 kJ/mol  ([1,3] hydrogen shift)
→ C=C1NPCC1C(C)=N: activation energy 333 ± 3 kJ/mol; ΔE = -1 ± 3 kJ/mol
**Br[BH-]1C=[O+]CC1.CCNCCS**
→ CCNCC[SH+][BH-](Br)C1CCO1: activation energy 121 ± 4 kJ/mol; ΔE = -22 ± 4 kJ/mol
**C#CC(C)(O)O.CB(CO)CF**
→ C=C(OCB(C)CF)C(C)(O)O: activation energy 202 ± 4 kJ/mol; ΔE = -156 ± 4 kJ/mol  (addition)
→ CB(CF)CO/C=C/C(C)(O)O: activation energy 205 ± 4 kJ/mol; ΔE = -144 ± 4 kJ/mol  (addition)
**O=C1CC1N=S.OC1NC=C1P**
→ O=C1C[C@H]1NS[C@@H]1N[C@@H](O)C1=P: activation energy 26 ± 9 kJ/mol; ΔE = -157 ± 9 kJ/mol  (addition)
→ O[C@H]1N=C[C@@]1(P)[C@@]1(O)C[C@@H]1N=S: activation energy 78 ± 9 kJ/mol; ΔE = -152 ± 9 kJ/mol  (addition)
**CC(N)C#CCl.N#CC(N)O**
→ CC(N)=C=C(Cl)C(=N)C(N)O: activation energy 140 ± 3 kJ/mol; ΔE = -119 ± 3 kJ/mol  (addition)
→ CC(N)/C(N=C=CN)=C(/O)Cl: activation energy 312 ± 3 kJ/mol; ΔE = -63 ± 3 kJ/mol
**CC(C)(Cl)C(N)F**
→ CC(C)(Cl)C=N.F: activation energy 187 ± 2 kJ/mol; ΔE = 71 ± 2 kJ/mol  (loss of hydrogen fluoride)
→ C=C(C)C(N)F.Cl: activation energy 221 ± 2 kJ/mol; ΔE = 91 ± 2 kJ/mol  (loss of hydrogen chloride)
→ CC(C)(N)C(F)Cl: activation energy 243 ± 2 kJ/mol; ΔE = 32 ± 2 kJ/mol
→ CC(C)=C(N)F.Cl: activation energy 255 ± 2 kJ/mol; ΔE = 95 ± 2 kJ/mol  (loss of hydrogen chloride)
→ CC(C)C(=N)F.Cl: activation energy 257 ± 2 kJ/mol; ΔE = 52 ± 2 kJ/mol  (loss of hydrogen chloride)
→ CC(C)Cl.N=CF: activation energy 450 ± 2 kJ/mol; ΔE = 91 ± 2 kJ/mol
**C/C=C(Br)\C(Cl)=N\C**
→ C=C/C(Br)=C(/Cl)NC: activation energy 146 ± 2 kJ/mol; ΔE = 32 ± 2 kJ/mol  ([1,5] hydrogen shift)
→ C=CC(Br)=C=NC.Cl: activation energy 177 ± 3 kJ/mol; ΔE = 119 ± 2 kJ/mol  (loss of hydrogen chloride)
→ CC1C(Br)=C(Cl)N1C: activation energy 199 ± 2 kJ/mol; ΔE = 71 ± 2 kJ/mol  (ring closure (ring of 4))
→ Br.C=NC(Cl)=C=CC: activation energy 304 ± 3 kJ/mol; ΔE = 149 ± 2 kJ/mol  (loss of hydrogen bromide)
**C=C(C(=N)N)[C@H](O)[C@@H](C)N**
→ C/C(=C\O)C(=N)N.CC=N: activation energy 233 ± 3 kJ/mol; ΔE = 79 ± 3 kJ/mol
→ C/C(=C\O)C(=N)N.C=CN: activation energy 235 ± 3 kJ/mol; ΔE = 91 ± 3 kJ/mol
→ C=C(C#N)[C@H](O)[C@@H](C)N.N: activation energy 275 ± 3 kJ/mol; ΔE = 54 ± 3 kJ/mol  (loss of ammonia)
→ C[C@@H](C(=N)N)C(=O)[C@@H](C)N: activation energy 310 ± 3 kJ/mol; ΔE = -54 ± 3 kJ/mol
→ C=CC(=N)N.CC(N)C=O: activation energy 391 ± 3 kJ/mol; ΔE = 74 ± 3 kJ/mol